Partners for N=C=NCCO: lowest computed barriers found (gas phase, no zero-point energy; relative to separate molecules; machine-learned potential, ±0.6 kcal/mol)

| partner | products | barrier (kcal/mol) | reaction energy (kcal/mol) |
|---|---|---|---|
| formaldehyde oxide | OCC/N=C1/NCOO1 | -3 | -61 |
| formic acid | N=C(NCCO)OC=O | 10 | -16 |
| phosphaethene | CPN(C#N)CCO | 17 | -38 |
| trimethylphosphine | C[PH](C)(C)N=C=NCCO | 20 | 11 |
| hydrogen sulfide | N/C(S)=N/CCO | 21 | -22 |
| vinyl alcohol | N=C(CC=O)NCCO | 22 | -33 |
| phenol | N=C(NCCO)Oc1ccccc1 | 28 | -24 |
| formonitrile oxide | OCC/N=c1\[nH]cno1 | 28 | -52 |
| methanethiol | CS/C(N)=N\CCO | 32 | -24 |
| 2-methoxybutadiene | COC1=CCN/C(=N/CCO)C1 | 36 | -36 |
| water | N=C(O)NCCO | 37 | -24 |
| phosphine | N/C(P)=N/CCO | 46 | -22 |